[1,3] shift of a group, calculated barrier (electronic energies, gas phase; closed-shell steps only)

barrier in kJ/mol
C=NN1C=C1>>C1=CN=NC1  84 ± 2
CC(=O)C(Cl)(Br)N=N>>CC(=O)N/N=C(\Cl)Br  239 ± 9
COC1=C(C)CNCO1>>CC1(C)CNCOC1=O  245 ± 9
C=C(O/C(F)=C/C)SCC>>C/C=C(\F)CC(=O)SCC  264 ± 3
F[C@@H]1N[C@]2(S)CC=C1C2>>F[C@H]1C[C@]2(S)CC1=CN2  161 ± 3
CNC(C)(N=C=O)OC>>CNC(=O)/N=C(\C)OC  136 ± 3
C=C(Br)/C(=C/Cl)CC>>C=C=C(CC)C(Cl)Br  232 ± 9
CC/C(F)=C1/CNCO1>>CCC1(F)CNCC1=O  202 ± 3
CCC=C=C(C)CP>>C=C(C)/C(P)=C/CC  208 ± 2
O=NCC1=C(Br)CC1>>C=C1CCC1(Br)N=O  95 ± 2
CCC=C=C(N)SBr>>CC/C=C(\Br)C(N)=S  152 ± 9
CCC(O)(F)C#CCF>>C=C=C(F)C(O)(F)CC  288 ± 3
CC(C)(F)C(N)=S>>CS/C(N)=C(\C)F  392 ± 9
C=C(O/C(F)=C/C)SCC>>C/C=C(\F)OC(=S)CCC  323 ± 9
C=C(OC)OCCC>>CCCOC(=O)CC  303 ± 1